Computed reactions and their energies (electronic energies, gas phase; closed-shell steps only; from a machine-learned potential, ±1.1 kcal/mol)

From CC(=O)/N=C/c1ccc(C(F)(F)F)cc1
* C=C([O-])/[NH+]=C/c1ccc(C(F)(F)F)cc1, ΔE 31.8 kcal/mol